Easiest reactions found, calculated (electronic energies, gas phase; reactants and products apart; closed-shell steps only; machine-learned potential)

product, reaction energy, barrier (kJ/mol)

**NCc1cc(=O)cco1**
C#CCN.O=C=CC=O	249 ± 3	328 ± 3
C#C.NCC(=O)C=C=O	233 ± 3	337 ± 3
O=C1C=COC2(CN2)C1	91 ± 3	340 ± 3
OC1=CC2(CN2)OC=C1	139 ± 3	392 ± 3
O=C1C=C2CNC(C1)O2	153 ± 3	407 ± 3
N/C=C1/C=C(O)C=CO1	66 ± 3	433 ± 3

---

**O=c1ccoc(CF)c1**
OC1=C=COC(CF)=C1	189 ± 3	272 ± 3
C#C.O=C=CC(=O)CF	227 ± 3	337 ± 3
C#CCF.O=C=CC=O	248 ± 3	338 ± 3
O=C=C1C=C(CF)OC1	105 ± 3	368 ± 3
O=C1[C@H]2CO/C(=C/F)[C@@H]12	194 ± 3	380 ± 3
OC1=C/C(=C/F)OC=C1	84 ± 3	441 ± 3
OC1=C/C(=C\F)OC=C1	82 ± 3	450 ± 3

---

**OCC1=CCOCC1**
C1CC2(CCO1)CO2	34 ± 1	293 ± 1
C=CC(CO)CC=O	11 ± 1	299 ± 1
C=C/C(=C\CO)CO	55 ± 1	313 ± 2
C=C1C=COCC1.O	13 ± 1	360 ± 1
C1=CCOCC1.C=O	90 ± 1	377 ± 1

---

**BOC(N)(C=C)C(=C)C**
B=O.C=C(C)/C(N)=C\C	-38 ± 3	131 ± 3
BO.C=CC(=N)C(=C)C	34 ± 3	156 ± 3
BO/C(N)=C\C.C#CC	142 ± 3	306 ± 3
BOC1(C=C)NC1(C)C	43 ± 3	325 ± 3
BO[C@]1(C(=C)C)N[C@H]1C	41 ± 3	334 ± 3
BOC1(N)CCC=C1C	-89 ± 3	438 ± 3

---

**CN(C)CN=S.O=CC=C1CC1**
CN(C)/C=N\SC(C=O)C1CC1	-227 ± 9	88 ± 9

---

**C/N=C(\F)N=N.CCCOCN**
CCCOCNN/N=C(/F)NC	3 ± 4	89 ± 4
CCCOCN/C(F)=N\C.N=N	-9 ± 4	206 ± 4

---

**C=C=C1NOCNC1=C**
C=C1CC2=C1NOCN2	-11 ± 3	153 ± 3
C=CC(=N)C(=C)NC=O	-287 ± 3	168 ± 3
C=C=C1NOCN=C1C	-51 ± 3	239 ± 3

---

**C[C@H]1CS[C@@](N)(C(N)N)O1**
CC(CS)OC(=N)C(N)N	41 ± 3	147 ± 3
CC(O)CSC(=N)C(N)N	35 ± 3	214 ± 3
CC(O)CSC(N)=C(N)N	31 ± 3	234 ± 3
C[C@H]1CS[C@@](N)(C=N)O1.N	69 ± 3	241 ± 3
C/C=C\SC(=O)C(N)N.N	70 ± 3	282 ± 3
C=CCSC(N)(O)C(N)N	74 ± 3	287 ± 3